Calculated barriers for different R in [R]CC#N with pyrrole (addition) (gas phase, no zero-point energy; relative to separate molecules; lowest routes found; machine-learned potential, ±0.03 eV)

R = bromo: N#CCBr.c1cc[nH]c1 → BrC=C=NC1CC=CN1

barrier, reaction energy (eV)
bromo: 2.06, +1.17
chloromethyl: 2.16, +1.14
methyl: 2.31, +1.29
H: 2.34, +1.33
amino: 2.37, +1.30